Ring closure (ring of 4): 10 computed examples (gas phase, electronic energies; from a machine-learned potential, ±0.6 kcal/mol)

barrier, reaction energy in kcal/mol
C=C/C(=C\C(S)CS)OC → COC1=CC[C@@H]1[C@@H](S)CS: 47.1, 5.8
NC#CC(N)O → NC1=[C-]C(O)[NH2+]1: 48.2, 44.7
C=C(C)/N=C(/O)N(O)Cl → CC1=NC(O)(N(O)Cl)C1: 36.4, 0.7
CC(=C=O)C(=O)S → CC1=C(S)OC1=O: 19.4, 18.2
C/C=C(C)/C=C1/CC1Cl → CC1=C[C@@]2(C[C@H]2Cl)[C@@H]1C: 40.5, 1.0
C=C/C(=C\O)N=N → N=NC1=CCC1O: 51.2, 10.8
C=C=C(CC)C(=O)CBr → C=C1OC(CBr)=C1CC: 43.1, 14.4
C=C(C)/N=C(\Cl)CC → CCC1(Cl)CC(C)=N1: 47.5, 4.4
O=C/C(=C\N=O)CO → O=CC1(CO)C=NO1: 31.2, -0.6
C=C(/C=N/OC)OC → COC1=CN(OC)C1: 46.5, 25.1